Computed activation energies (gas phase, electronic energies; relative to separate molecules; closed-shell steps only; machine-learned potential)

{
 "reactant": "C=C/C(N)=C(/N=S)N(C)C=S",
 "reactions_kcal_mol": [
  {
   "product": "C=CC(=N)/C(=N\\S)N(C)C=S",
   "barrier": 6.3,
   "error": 2.1,
   "type": "[1,5] hydrogen shift"
  }
 ]
}

{
 "reactant": "CO[C@@]1(C(C)C)OC[C@@H]1C",
 "reactions_kcal_mol": [
  {
   "product": "C/C=C(/OC)C(C)C.C=O",
   "barrier": 56.7,
   "error": 0.4,
   "type": "retro-[2+2] cycloaddition"
  },
  {
   "product": "C=CC.COC(=O)C(C)C",
   "barrier": 63.5,
   "error": 0.5,
   "type": "retro-[2+2] cycloaddition"
  }
 ]
}

{
 "reactant": "CCC(C)(C)N(C)S",
 "reactions_kcal_mol": [
  {
   "product": "C=NC(C)(C)CC.S",
   "barrier": 61.8,
   "error": 2.1,
   "type": "loss of hydrogen sulfide"
  },
  {
   "product": "CC=C(C)C.CNS",
   "barrier": 74.3,
   "error": 0.6
  }
 ]
}

{
 "reactant": "CN=C1N(C)NN1C.O=C1OC1(O)Br",
 "reactions_kcal_mol": [
  {
   "product": "CNC1=[N+](C)NN1C.O=C([O-])C(=O)Br",
   "barrier": -15.2,
   "error": 1.0
  }
 ]
}

{
 "reactant": "OCCC=C=S.S=C1N2CC12S",
 "reactions_kcal_mol": [
  {
   "product": "OCCCC(=S)SC1=NCC1=S",
   "barrier": 8.2,
   "error": 0.8
  }
 ]
}

{
 "reactant": "C=CC(C)=C=CC(C)O",
 "reactions_kcal_mol": [
  {
   "product": "CC1=CC/C1=C/C(C)O",
   "barrier": 38.5,
   "error": 0.4,
   "type": "ring closure (ring of 4)"
  },
  {
   "product": "C=C/C(C)=C/C=C(\\C)O",
   "barrier": 63.2,
   "error": 0.4,
   "type": "[1,3] hydrogen shift"
  },
  {
   "product": "C=C/C(C)=C\\C=C(/C)O",
   "barrier": 63.3,
   "error": 0.4,
   "type": "[1,3] hydrogen shift"
  },
  {
   "product": "CC1=CCC(C(C)O)=C1",
   "barrier": 70.3,
   "error": 0.4
  },
  {
   "product": "C=CC(C)=C=C=CC.O",
   "barrier": 71.2,
   "error": 0.4,
   "type": "loss of water"
  },
  {
   "product": "CC1=C=CC(C)OCC1",
   "barrier": 72.9,
   "error": 0.4
  },
  {
   "product": "C#C.CC#CCC(C)O",
   "barrier": 74.1,
   "error": 0.4,
   "type": "loss of acetylene"
  },
  {
   "product": "C/C=C(\\C)C#CC(C)O",
   "barrier": 79.6,
   "error": 0.4,
   "type": "[1,5] hydrogen shift"
  },
  {
   "product": "C=C[C@@H](C)C1=C[C@H](C)O1",
   "barrier": 79.8,
   "error": 0.4
  },
  {
   "product": "C[C@@H]1C2=C[C@H](C)OC[C@H]21",
   "barrier": 80.0,
   "error": 0.4
  },
  {
   "product": "C=C=C(C)C=C.CC=O",
   "barrier": 82.7,
   "error": 0.4,
   "type": "loss of acetaldehyde"
  }
 ]
}